Loss of ethylene, calculated barrier and reaction energy (gas phase, no zero-point energy; products apart; closed-shell steps only; ±0.6 kcal/mol)

barrier, reaction energy in kcal/mol
- CCOC1=C(C)C(C)(N)C1 → C=C.C[C@H]1C(=O)C[C@]1(C)N: 48, 7
- CCOC(C)N → C=C.CC(N)O: 73, 18
- CCC(CC)C(N)=O → C=C.CCCC(N)=O: 107, 27
- CCS/C(=N\C)NC → C=C.CNC(=S)NC: 49, 11
- C=COPCC → C=C.C=COP: 57, 31
- CCN(C)/C(O)=C(/S)Cl → C/N=C(/O)C(S)Cl.C=C: 61, 17
- CCOC(C)PC → C=C.CPC(C)O: 70, 18
- C=CC(C=C)/C(Cl)=C(\O)F → C=C.C=C/C=C(\Cl)C(=O)F: 44, -5
- CCSN(C)C(=O)SC → C=C.CSC(=O)N(C)S: 80, 29
- CCN=C=CC(=N)O → C=C.N#CCC(=N)O: 44, 1
- C=COPCC → C=C.CCP=O: 80, 9
- CCCC#CCCCN → C=C.C=C=CCCCN: 62, 30